Partners for C=CC: lowest computed barriers found (electronic energies, gas phase; relative to the pair in contact; products in contact)

| partner | products | barrier (kcal/mol) | reaction energy (kcal/mol) |
|---|---|---|---|
| methoxide | C=C[CH2-].CO | 5.2 ± 0.2 | 1.6 ± 0.2 |
| methaniminium | C=CCC[NH3+] | 7.6 ± 0.4 | -25.8 ± 0.4 |
| hydroxide | C=[C-]C.O | 9.0 ± 0.2 | 8.3 ± 0.2 |
| acetylium | CC1=[O+]CCC1 | 11.1 ± 0.2 | -35.2 ± 0.2 |
| azide ion | CC1C[N-]N=N1 | 28.1 ± 0.4 | 0.0 ± 0.4 |
| nitrite | C=CCN([O-])O | 42.1 ± 0.4 | 29.8 ± 0.4 |